Lowest calculated barriers found (gas phase, electronic energies; closed-shell steps only; machine-learned potential, ±0.8 kcal/mol)

**C=C(C)/C=C(/C)c1cccs1**
1. C=C1C=C(C)C2(CC=CS2)C1; barrier 63.5 kcal/mol; ΔE 0.4 kcal/mol